Loss of hydrogen cyanide: 12 computed examples (electronic energies, gas phase; products apart; closed-shell steps only; from a machine-learned potential)

(reaction energy, barrier; kcal/mol)
C=NC(C)(C=S)CCl>>C#N.C/C(=C\S)CCl  -0.8 ± 0.6  32.7 ± 0.6
C=NC(=C=S)OCC>>C#N.CCOC#CS  21.3 ± 0.6  48.2 ± 0.6
C=NC(F)(BO)/C(C)=N/C>>C#N.CN/C(C)=C(/F)BO  6.3 ± 0.7  45.9 ± 0.7
CCC(=O)N(S)C=N>>C#N.CC/C(O)=N\S  19.0 ± 0.6  35.2 ± 0.6
CCCC(C)(C)C#N>>C#N.CCC=C(C)C  29.9 ± 0.6  88.8 ± 0.6
C=NC1(C)C=NCCC1>>C#N.CC1=CNCCC1  3.4 ± 0.6  48.5 ± 0.6
C=NN1C(=O)C(F)=C(F)C1Cl>>C#N.OC1=NC(Cl)C(F)=C1F  -2.6 ± 0.8  49.1 ± 0.8
CC(C=N)C(=S)C(=O)F>>C#N.C/C=C(/S)C(=O)F  6.7 ± 0.6  31.9 ± 0.6
C[C@H](C=N)[C@@]1(CO)O[C@@H]1CF>>C#N.CC[C@@]1(CO)O[C@@H]1CF  10.2 ± 0.8  103.8 ± 0.8
CO/C(CO)=N\CCC#N>>C#N.C=C/N=C(/CO)OC  27.8 ± 0.7  94.3 ± 2.1
CCC(=O)N(S)C=N>>C#N.CCC(=O)NS  11.0 ± 0.6  73.3 ± 0.6
CO/C(C)=N/CC#N>>C#N.C=NC(=C)OC  37.2 ± 0.6  66.8 ± 0.6